Calculated barriers for different R in [R]C1CN1 (gas phase, no zero-point energy; closed-shell steps only; lowest routes found; from a machine-learned potential)

R = 4-fluorophenyl: Fc1ccc(C2CN2)cc1 → C=NCc1ccc(F)cc1

| R | barrier (kcal/mol) | reaction energy (kcal/mol) |
|---|---|---|
| dihydroxyboryl | 65.7 ± 0.4 | -7.6 ± 0.4 |
| trimethylsilyl | 66.7 ± 0.5 | -9.6 ± 0.5 |
| carbamoyl | 69.0 ± 0.4 | -7.3 ± 0.4 |
| phenyl | 69.8 ± 0.6 | -6.6 ± 0.6 |
| 4-fluorophenyl | 70.1 ± 0.7 | -6.6 ± 0.7 |
| methoxymethyl | 70.7 ± 0.4 | -8.6 ± 0.4 |
| 4-cyanophenyl | 70.8 ± 0.8 | -6.4 ± 0.8 |
| mercapto | 71.0 ± 0.3 | -9.0 ± 0.3 |
| 4-chlorophenyl | 71.7 ± 0.7 | -6.5 ± 0.7 |
| cyano | 73.4 ± 0.4 | -9.1 ± 0.3 |
| chloro | 74.1 ± 0.3 | -11.8 ± 0.3 |